Isomers by computed energy, kJ/mol (gas phase, no zero-point energy; best shapes found; ±3 kJ/mol)

C=C1CCC(C#N)O1 < C=C1CCC1(O)C#N < C#CCCC(O)C#N
0, 73, 107

---

N#C/C=C/C(=O)CCF < N#C/C=C/C(O)=C\CF < N#CC=C=C(O)CCF < N=C=C=CC(=O)CCF < N=C=C[C@@H]1C(=O)[C@@H]1CF
0, 32, 104, 157, 210

---

SCC1=CCCc2ccccc2O1 < O=C(/C=C\Cc1ccccc1)CS < SCC1=C[C@@H]2C[C@]3(C=CC=C[C@H]23)O1
0, 6, 202

---

CC1CC(=N)N(C)NCS1 < CN1NCS[C@H]2C[C@]1(N)C2 < C=NN(C)[C@]1(N)C[C@H](S)C1 < C[NH+]1N[CH-]SC2CC1(N)C2
0, 78, 93, 346

---

O=C(/C=C/Cl)CC(F)F < OC(=C\C(F)F)/C=C/Cl < OC(=C=CCl)CC(F)F
0, 31, 104

---

CC/C=[NH+]/[BH2-]C=O < C=C[NH+]1[BH2-]C1OC < BC(/N=C/C)OC < C/C=N/[BH2-]/C=[O+]/C
0, 132, 153, 202